Computed activation energies (electronic energies, gas phase; relative to separate molecules; closed-shell steps only; from a machine-learned potential)

**N=N/C=C/S.O=CC(O)CO**

| product | barrier (kcal/mol) | kind |
|---|---|---|
| N=N[C@@H](C=S)[C@H](O)[C@H](O)CO | 26.6 ± 0.8 | addition |
| N=NCC(S)O/C=C(\O)CO | 44.5 ± 0.8 | addition |
| N=N[C@@H](CS)O[C@H](C=O)CO | 66.3 ± 0.8 | addition |

**CSC(N)(N)C(C)=N**

| product | barrier (kcal/mol) | kind |
|---|---|---|
| CC(=N)C(=N)N.CS | 34.9 ± 0.6 | loss of methanethiol |
| CSC(=N)C(C)=N.N | 51.1 ± 0.6 | loss of ammonia |
| C=C(N)C(N)(N)SC | 72.8 ± 0.6 | [1,3] hydrogen shift |
| CC(=N)C(N)=S.CN | 73.6 ± 0.6 | loss of methylamine |

**C/C(PS)=C(/C)SC(C)O**

| product | barrier (kcal/mol) | kind |
|---|---|---|
| CC(=S)C(C)PS.CC=O | 35.8 ± 0.7 | loss of acetaldehyde |
| C/C(=[S+]\[C@@H](C)O)[C@@H](C)P[S-] | 47.7 ± 0.7 | [1,3] hydrogen shift |
| C/C(S)=C(/C)PS.CC=O | 53.0 ± 0.7 | loss of acetaldehyde |
| C[C@@H](O)S[C@H](C)[C@@]1(C)PS1 | 57.1 ± 0.7 |  |
| C.C/C(PS)=C(/C)SC=O | 91.2 ± 0.7 | loss of methane |

**C#COC1=CCC1C**

| product | barrier (kcal/mol) | kind |
|---|---|---|
| C#CO/C(C=C)=C\C | 34.8 ± 0.3 | ring opening |
| C=[C-]/[O+]=C1\C=CC1C | 64.1 ± 0.3 | [1,6] hydrogen shift |

**NC[C@@]1(CC[SiH3])COC[C@@H]1O**

| product | barrier (kcal/mol) | kind |
|---|---|---|
| NCC(CC[SiH3])COCC=O | 88.8 ± 0.8 |  |
| NCC1(CC[SiH3])C=COC1.O | 114.2 ± 0.8 | loss of water |

**C/N=C(\N)OC(C)(O)C(C)=O**

| product | barrier (kcal/mol) | kind |
|---|---|---|
| CC(=O)C(C)=O.CNC(N)=O | 12.0 ± 0.8 |  |
| C=C1O[C@@](N)(NC)O[C@@]1(C)O | 38.2 ± 0.8 |  |
| CN1C(=N)O[C@@](C)(O)[C@]1(C)O | 44.6 ± 0.8 |  |
| C/N=C(\N)O.CC(=O)C(C)=O | 52.6 ± 0.8 |  |
| C=C(O)C(C)(O)O/C(N)=N/C | 70.5 ± 0.8 | [1,3] hydrogen shift |
| C=C(O/C(N)=N/C)C(C)=O.O | 79.4 ± 0.8 | loss of water |

**CN1CCC(=O)C2=C(O)C21**

| product | barrier (kcal/mol) | kind |
|---|---|---|
| CN1CCC(O)=C2C(=O)C21 | 17.4 ± 0.7 | [1,5] hydrogen shift |
| C[NH+]1CCC(=O)C2=C([O-])C21 | 32.2 ± 0.8 | [1,4] hydrogen shift |
| C[NH+]1CC=C([O-])C2=C(O)C21 | 58.5 ± 0.7 | hydrogen shift |
| C/N=C/CC(=O)C1C=C1O | 64.2 ± 0.7 |  |
| CN1CCC(=O)[C@@H]2C(=O)[C@H]21 | 69.5 ± 0.7 |  |

**CS(=O)(=O)OCCCF**

| product | barrier (kcal/mol) | kind |
|---|---|---|
| C=CCF.CS(=O)(=O)O | 47.4 ± 0.6 |  |
| C=CCOS(C)(=O)=O.F | 65.0 ± 0.7 | loss of hydrogen fluoride |
| C=S(=O)(O)OCCCF | 68.9 ± 0.6 | [1,3] hydrogen shift |
| C[SH](=O)=O.O=CCCF | 99.7 ± 0.6 |  |